Isomers, calculated energies in kJ/mol (gas phase, electronic energies; best shapes found; from a machine-learned potential, ±2 kJ/mol)

| isomer | energy |
|---|---|
| CC/C(O)=N/C(=O)Cl | 0 |
| CCC(=O)/N=C(\O)Cl | 16 |
| C/C=C(\O)NC(=O)Cl | 29 |
| C/C=C(O)/N=C(\O)Cl | 104 |